Calculated reactions, lowest barriers found (gas phase, electronic energies; reactants and products apart; ±3 kJ/mol)

reaction, barrier, reaction energy (kJ/mol)
C#[N+][O-].CC(=O)OCC(C)C >> CC(=O)OCC(C)C/C=N\O  201  -136
C#[N+][O-].CCC(=O)OC >> CCC1(OC)OC=NO1  94  -105
C#[N+][O-].CCC(=O)OC >> COC(=O)C(C)/C=N\O  206  -137
C#[N+][O-].COC(=O)Cc1ccc(OC)cc1 >> COC(=O)Cc1ccc(OC)cc1.[C-]#[N+]O  194  61
C#[N+][O-].CC(=O)OCC1CO1 >> C[C@@]1(OC[C@H]2CO2)OC=NO1  94  -105
C#[N+][O-].CC(=O)OCC1CO1 >> CC(=O)OCC1C=NOCO1  219  -206
C#[N+][O-].CC(=O)OCC1CO1 >> C#N.CC(=O)[O+]([O-])CC1CO1  280  287